Calculated reaction energies (electronic energies, gas phase; closed-shell steps only; machine-learned potential, ±1.3 kcal/mol)

# Nc1ccc(C/C(=N\O)Oc2ccccc2)cc1
* N=C1C=CC(C/C(=N\O)Oc2ccccc2)=CC1, energy change 26.8 kcal/mol